Calculated reactions (electronic energies, gas phase; products apart; closed-shell steps only; ±0.8 kcal/mol)

COC(=O)[CH:2](Cl)[CH2:1][O:3]C(F)(F)F>>COC(=O)[C:2](Cl)=[CH2:1].FC(F)(F)[OH:3]
broken C1–O3, C2–H4; formed O3–H4
barrier 67.5 kcal/mol, energy change +12.9 kcal/mol

COC(=O)[CH:2]([CH2:1]OC(F)(F)F)[Cl:3]>>COC(=O)/[CH:2]=[CH:1]\OC(F)(F)F.[ClH:3]
broken C1–H4, C2–Cl3; formed Cl3–H4
barrier 70.0 kcal/mol, energy change +16.2 kcal/mol

COC([CH:1](Cl)COC(F)(F)F)=[O:2]>>CO/C(=[C:1](\Cl)COC(F)(F)F)[OH:2]
broken C1–H3; formed O2–H3
barrier 72.4 kcal/mol, energy change +26.3 kcal/mol

C[O:3][C:2](=O)[CH:1](Cl)COC(F)(F)F>>C[OH:3].O=[C:2]=[C:1](Cl)COC(F)(F)F
broken C1–H4, C2–O3; formed O3–H4
barrier 81.6 kcal/mol, energy change +47.0 kcal/mol

FC(F)(F)OCC(Cl)[C:1](=[O:2])[O:3][CH3:4]>>FC(F)(F)OCC(Cl)[C:1][OH:2].[O:3]=[CH2:4]
broken C1–O3, C4–H5; formed O2–H5
barrier 108.9 kcal/mol, energy change +82.0 kcal/mol